Computed reactions and their energies (gas phase, electronic energies; relative to separate molecules; products apart, ions in contact; machine-learned potential, ±0.02 eV)

**O[C@@]1(C=S)N[C@H]1F**
→ OC(=C/[S-])/[NH+]=C/F: ΔE = 0.26 eV  (ring opening)


**NNC(=O)Br.O=C=C(F)P**
→ O=C([NH2+]/N=C(\[O-])Br)C(F)P: ΔE = -0.50 eV  (addition)
→ NNC(=O)C(F)(P)C(=O)Br: ΔE = -1.52 eV
→ NN(C(=O)Br)/C(O)=C(/F)P: ΔE = -0.82 eV  (addition)


**C/C=C/C(=C\N)OC**
→ COC1=C[C@@H](C)[C@H]1N: ΔE = 0.30 eV  (ring closure (ring of 4))
→ CO[C@@]1(C=N)C[C@@H]1C: ΔE = 0.30 eV


**N/C(=C\C#CF)CO**
→ N=C(C=C=CF)CO: ΔE = -0.52 eV  ([1,5] hydrogen shift)


**CC1=[NH+]CC(O)O1**
→ C/C(O)=[NH+]/CC=O: ΔE = 0.44 eV
→ CC(=O)[NH2+]CC=O: ΔE = 1.02 eV
→ CC1=NCC=[O+]1.O: ΔE = 1.62 eV  (loss of water)
→ C=C1NCC=[O+]1.O: ΔE = 2.23 eV  (loss of water)
→ Cc1[nH+]cco1.O: ΔE = 0.31 eV  (loss of water)
→ CC1NCC(O)=[O+]1: ΔE = 0.99 eV  (hydrogen shift)
→ CC1=NCC(O)[OH+]1: ΔE = 1.88 eV


**C=NCCC(=C)OC(=C)N**
→ C=C=N.C=NCCC(C)=O: ΔE = 0.47 eV
→ C=C=N.C=NCCC(=C)O: ΔE = 0.89 eV
→ C=C(N)OC1(C)CC=NC1: ΔE = -0.89 eV
→ C=C(N)OC1=CCNCC1: ΔE = -0.63 eV